Substituent effects on [R]C=CC#N with vinyl alcohol (addition), calculated (electronic energies, gas phase; relative to separate molecules; lowest routes found; ±3 kJ/mol)

R = propargyl: C#CC/C=C\C#N.C=CO → C#CC/C=C\C(=N)CC=O

| R | barrier (kJ/mol) | reaction energy (kJ/mol) |
|---|---|---|
| 2-hydroxyethyl | 98 | -59 |
| 2-oxopropyl | 110 | -49 |
| methyl | 103 | -48 |
| propargyl | 105 | -54 |
| allyl | 105 | -48 |
| isopropenyl | 118 | -35 |
| mercapto | 92 | -64 |